Calculated relative energies of isomers, kcal/mol (gas phase, electronic energies; best shapes found; from a machine-learned potential, ±0.7 kcal/mol)

| isomer | energy |
|---|---|
| ClCC/N=C/c1ccco1 | 0 |
| ClC/C=N/C=C1\CC=CO1 | 15 |
| O=CC=C=C/C=N/CCCl | 29 |

---

| isomer | energy |
|---|---|
| C=NCNC(C)=O | 0 |
| CC1=NCNCO1 | 1 |
| C=NCOC(C)=N | 15 |
| C=C1NCNCO1 | 17 |
| C=NCNC(=C)O | 26 |

---

| isomer | energy |
|---|---|
| CCNSCCN(C)C(C)=O | 0 |
| CCN1SCCN(C)C1(C)O | 11 |
| C=NCCSN(CC)C(C)O | 25 |

---

| isomer | energy |
|---|---|
| CP(C)(=O)CCCCC=O | 0 |
| CP1(C)(O)CCCC=CO1 | 25 |
| CP(C)(O)=CCCCC=O | 39 |
| CP1(C)(O)CC1CCC=O | 59 |